[R]CC(=O)O with pyrrole (addition): calculated barriers for 6 substituents R (gas phase, no zero-point energy; relative to separate molecules; lowest routes found; ±3 kJ/mol)

R = methylthio: CSCC(=O)O.c1cc[nH]c1 → CSCC(=O)OC1C=CNC1

| R | barrier (kJ/mol) | reaction energy (kJ/mol) |
|---|---|---|
| methylthio | 150 | +37 |
| fluoromethyl | 155 | +37 |
| methoxycarbonyl | 147 | +37 |
| amino | 153 | +39 |
| carboxymethyl | 150 | +30 |
| methoxy | 152 | +38 |